Lowest calculated barriers found (electronic energies, gas phase; products apart; closed-shell steps only; from a machine-learned potential, ±1.5 kJ/mol)

product, barrier, reaction energy (kJ/mol)

From O=C(O)C1COCCO1
C=C(OCCO)C(=O)O	307	24
O=CCOCC=C(O)O	319	97
C1COCCO1.O=C=O	328	-26  (loss of carbon dioxide)
C=COC(CO)C(=O)O	355	39
C=COCC(O)C(=O)O	367	28
OC1(O)[C@@H]2CO[C@H]1CO2	390	66
O=C(O)CC1OCCO1	400	-27